Calculated relative energies of isomers, kcal/mol (electronic energies, gas phase; best shapes found; machine-learned potential)

isomer,energy
CC1=C(C)C(CO)=CCC1=O,0.0
C=C1C(=O)CCC(CO)=C1C,5.0 ± 0.4
CC1=C(C)C2(CCC1=O)CO2,11.4 ± 0.4

---

isomer,energy
CC(C(=O)O)C(C)(C)F,0.0
CC(OC=O)C(C)(C)F,11.6 ± 0.6
CC(C)(F)C(C)(O)C=O,20.2 ± 0.6
CC(C)(F)[C@@]1(C)O[C@@H]1O,37.4 ± 0.6

---

isomer,energy
O[C@@H]1C=C(Cl)N[C@@H]1F,0.0
O=CC(F)N/C=C\Cl,10.2 ± 0.6
O[C@@H]1/C(=C/Cl)N[C@@H]1F,18.9 ± 0.6
N=C1[C@@H](O)[C@@H](F)[C@@H]1Cl,19.4 ± 0.6
F[C@H]1N[C@@]2(CCl)O[C@@H]12,37.4 ± 0.6
OC1C(CCl)=[NH+][C-]1F,63.5 ± 0.6

---

isomer,energy
CC(=O)C(F)=C=C=S,0.0
C=C(O)C(F)=C=C=S,5.5 ± 0.6
CC(=C=S)C(F)=C=O,10.1 ± 0.6
C=C([O-])/C(F)=C/C#[S+],29.1 ± 2.1
CC1=C(F)C2=C(O1)S2,43.5 ± 0.6
CC1=C(F)C#CSO1,56.6 ± 0.6

---

isomer,energy
C=C/N=N/C,0.0
C=C=NNC,12.2 ± 0.4
CC#[N+][N-]C,20.5 ± 0.4

---

isomer,energy
C=CC(C)C=C=C=S,0.0
C=CSC#C/C=C/C,2.4 ± 0.6
C[C@@H]1C=C2C(=S)[C@H]2C1,17.6 ± 0.6
C[C@@H]1C=C=C2S[C@H]2C1,18.6 ± 0.6
CC1=CC#CC(S)C1,20.8 ± 0.6
CC1C=C=C(C=S)C1,22.6 ± 2.1

---

isomer,energy
CN(CN)C(=O)F,0.0
C=NC(O)(F)CN,21.0 ± 0.5
CN(F)C(=O)CN,56.7 ± 0.5
CN1OC1(F)CN,64.6 ± 0.5
C/[N+]([O-])=C(\F)CN,67.7 ± 0.5
CN(O)/C(F)=C/N,68.2 ± 0.5

---

isomer,energy
C=C1[SiH2][C@H](CN)[C@H](Cl)CS1,0.0
S[C@@H]1CNC[C@@]2(C[C@H]2Cl)[SiH2]1,13.2 ± 0.7
C[C@]1(S)NC[C@@]2(C[C@H]2Cl)[SiH2]1,16.1 ± 0.7
CC(=S)[SiH2][C@@]1(CN)C[C@H]1Cl,22.9 ± 0.7
C=C(S)[SiH2][C@@]1(CN)C[C@H]1Cl,23.7 ± 0.7

---

isomer,energy
C/C(=C/N)C1(C)CC(=O)NO1,0.0
C[C@H](C=N)[C@@]1(C)CC(=O)NO1,1.5 ± 0.8
C[C@@H]1[C@@H](N)OC2=NO[C@]1(C)C2,37.3 ± 0.8

---

isomer,energy
C[C@@H]1SNN=C[C@@]1(C)N,0.0
C[C@@H]1NC=NNS[C@H]1C,0.8 ± 0.6
C=C1[C@H](N)NNS[C@H]1C,10.2 ± 0.6
C[C@@H]1SNN[C@H]2N[C@]21C,19.5 ± 0.6
C[C@H](SNN)[C@@]1(C)C=N1,43.8 ± 0.6